Computed reactions, easiest found (electronic energies, gas phase; products apart; closed-shell steps only)

# COC(=O)SC1CO1
  COC(=S)OCC=O   reaction energy -6 ± 1 kcal/mol   barrier 37 ± 1 kcal/mol
  COC(=O)SCC=O   reaction energy -24 ± 1 kcal/mol   barrier 52 ± 1 kcal/mol

# N#C[C@@]1(F)C=C[C@@H](N)S1
  N#C[C@]1(F)S[C@@H]1/C=C\N   reaction energy 14 ± 1 kcal/mol   barrier 41 ± 1 kcal/mol  ([1,3] shift of a group)
  F.N#Cc1ccc(N)s1   reaction energy -15 ± 1 kcal/mol   barrier 50 ± 1 kcal/mol  (loss of hydrogen fluoride)
  N#C/C(F)=C/CC(N)=S   reaction energy -3 ± 1 kcal/mol   barrier 62 ± 1 kcal/mol
  N#C[C@@]1(F)C[C@H]2N[C@H]2S1   reaction energy 14 ± 1 kcal/mol   barrier 76 ± 1 kcal/mol

# OCCC1=C[C@@H]2C=CC[C@H]1C2
  C=C1C[C@@H]2C=CC[C@H]1C2.C=O   reaction energy 18 ± 1 kcal/mol   barrier 42 ± 1 kcal/mol  (loss of formaldehyde)
  C=C[C@@H]1[C@@H]2CC=C(CCO)[C@H]12   reaction energy 22 ± 1 kcal/mol   barrier 46 ± 1 kcal/mol  ([3,3] sigmatropic shift)
  OCC[C@H]1[C@@H]2[C@@H]3C=C[C@H]1C[C@@H]32   reaction energy 2 ± 1 kcal/mol   barrier 56 ± 1 kcal/mol
  C=O.CC1=C[C@@H]2C=CC[C@H]1C2   reaction energy 20 ± 1 kcal/mol   barrier 94 ± 1 kcal/mol  (loss of formaldehyde)

# N=C1CCC(CO)=C1N
  [NH-]C1=C(CO)CCC1=[NH2+]   reaction energy 30 ± 1 kcal/mol   barrier 34 ± 1 kcal/mol  ([1,4] hydrogen shift)
  C=C1CCC(=N)C1=N.O   reaction energy 17 ± 1 kcal/mol   barrier 65 ± 1 kcal/mol  (loss of water)
  NC1=C(N)C2(CC1)CO2   reaction energy 19 ± 1 kcal/mol   barrier 83 ± 1 kcal/mol
  N#CCC/C(=[C-]/[NH3+])CO   reaction energy 67 ± 1 kcal/mol   barrier 84 ± 1 kcal/mol
  NC1=C(N)C(CO)=CC1   reaction energy 9 ± 1 kcal/mol   barrier 90 ± 1 kcal/mol  ([1,5] hydrogen shift)

# C=C1NN1COO
  N=C1CN1COO   reaction energy -21 ± 1 kcal/mol   barrier 24 ± 2 kcal/mol  ([1,3] shift of a group)
  C=C1[N-][NH+]1COO   reaction energy 15 ± 1 kcal/mol   barrier 48 ± 1 kcal/mol  ([1,2] hydrogen shift)
  C=C1NN1C=O.O   reaction energy -59 ± 1 kcal/mol   barrier 66 ± 1 kcal/mol  (loss of water)

# CS/C(=C/CO)C(O)F
  CS/C(C=O)=C/CO.F   reaction energy 10 ± 1 kcal/mol   barrier 43 ± 1 kcal/mol  (loss of hydrogen fluoride)
  C=C(SC)C(O)F.C=O   reaction energy 18 ± 1 kcal/mol   barrier 76 ± 2 kcal/mol  (loss of formaldehyde)

# CCC1=C(Cl)C(C)(C)C1
  C=C(CC)C(Cl)=C(C)C   reaction energy -2 ± 1 kcal/mol   barrier 39 ± 1 kcal/mol  (ring opening)
  C.CCC1=C(Cl)C(C)=C1   reaction energy 56 ± 1 kcal/mol   barrier 98 ± 2 kcal/mol  (loss of methane)

# CC/C(N)=C(\C)C(C)CC
  C.CC/C=C(\C)C(=N)CC   reaction energy 15 ± 1 kcal/mol   barrier 66 ± 1 kcal/mol  (loss of methane)